Lowest calculated barriers found (gas phase, electronic energies; products apart; closed-shell steps only; from a machine-learned potential)

From N#CC[C@@H]1N[C@@H]1c1cccs1
* N#C/C=C/N/C=C1\CC=CS1, activation energy 202 ± 3 kJ/mol, reaction energy 25 ± 3 kJ/mol
* C1=NC1c1cccs1.C=C=N, activation energy 286 ± 3 kJ/mol, reaction energy 244 ± 3 kJ/mol
* N#CC/C=N/Cc1cccs1, activation energy 296 ± 3 kJ/mol, reaction energy -32 ± 3 kJ/mol
* N#CC[C@H]1C=C2C=C[C@@H](N1)S2, activation energy 416 ± 4 kJ/mol, reaction energy 195 ± 3 kJ/mol  ([1,5] shift of a group)
From CS[C@@H]1N[C@H]1[Si](C)(C)C
* CS/C=C/N[Si](C)(C)C, activation energy 190 ± 9 kJ/mol, reaction energy -126 ± 3 kJ/mol
* CS.C[Si](C)(C)C1C=N1, activation energy 283 ± 3 kJ/mol, reaction energy 139 ± 3 kJ/mol  (loss of methanethiol)
* CS[C@@H]1N[Si](C)(C)[C@H]1C, activation energy 358 ± 3 kJ/mol, reaction energy -102 ± 3 kJ/mol
From O=[N+]([O-])[C@@H]1N[C@H]1F
* [O-][N+]([O-])=C/[NH+]=C/F, activation energy 153 ± 2 kJ/mol, reaction energy 71 ± 2 kJ/mol  (ring opening)
* [O-][N+]([O-])=C/[NH+]=C\F, activation energy 197 ± 2 kJ/mol, reaction energy 109 ± 2 kJ/mol  (ring opening)
* O=[N+](O)[CH-]N[C]F, activation energy 262 ± 3 kJ/mol, reaction energy 103 ± 2 kJ/mol
* F.O=[N+]([O-])C1C=N1, activation energy 268 ± 2 kJ/mol, reaction energy 84 ± 2 kJ/mol  (loss of hydrogen fluoride)
* O=NO[C@@H]1N[C@H]1F, activation energy 271 ± 2 kJ/mol, reaction energy 8 ± 2 kJ/mol  ([1,2] shift of a group)
* [O-]/[N+](O)=C1\NC1F, activation energy 272 ± 2 kJ/mol, reaction energy 141 ± 2 kJ/mol  ([1,3] hydrogen shift)
From C#CC[C@@H]1N[C@H]1[Si](C)(C)C
* C=C=CC(C=N)[Si](C)(C)C, activation energy 232 ± 3 kJ/mol, reaction energy -75 ± 3 kJ/mol
* C=C=C.C[Si](C)(C)C1C=N1, activation energy 235 ± 3 kJ/mol, reaction energy 141 ± 3 kJ/mol
* C#CCC/N=C/[Si](C)(C)C, activation energy 302 ± 3 kJ/mol, reaction energy -33 ± 3 kJ/mol